Computed reactions and their energies (gas phase, electronic energies; products apart; machine-learned potential, ±0.4 kcal/mol)

C/[CH:1]=C\[O:2][CH:3](C=[CH2:4])C1CC1 → C[CH:1](C=[O:2])[CH2:4]/C=[CH:3]/C1CC1 ([3,3] sigmatropic shift): broken O2–C3; formed C1–C4; ΔE -17.9 kcal/mol

C=C[CH:3]([O:2]/C=[CH:1]\C)[CH:4]1CC1 → C=C[CH:3]=[C:4]1CC1.C[CH2:1]C=[O:2] (fragmentation): broken O2–C3, C4–H5; formed C1–H5; ΔE 13.0 kcal/mol

C/[CH:1]=[CH:2]\O[CH:3](C=[CH2:4])C1CC1 → C[CH:1]1[CH2:2]O[C:3](C2CC2)=C[CH2:4]1 (rearrangement): broken C3–H5; formed C1–C4, C2–H5; ΔE -26.4 kcal/mol

C/C=C\O[CH:1](C=[CH2:2])[CH:3]1C[CH2:4]1 → C/C=C\O/[CH:1]=C/[CH3:2].C1[CH:3]=[CH:4]1 (fragmentation): broken C1–C3, C4–H5; formed C2–H5; ΔE 49.5 kcal/mol